Isomers by computed energy, kcal/mol (electronic energies, gas phase; best shapes found)

isomer,energy
CCN1CCC(C)(N)C1,0.0
CCN(CC)CC(C)=N,10.5 ± 0.6
C=C(N)CCN(C)CC,16.4 ± 0.6

isomer,energy
C=C1C=CC[C@]1(C)[C@@H](C)F,0.0
C#C[C@]1(C)C[C@H](C)C[C@H]1F,19.7 ± 0.7
C=CCC=C=C(C)C(C)F,35.0 ± 0.7
C#C[C@](C)(CC=C)[C@@H](C)F,37.0 ± 0.7

isomer,energy
O=C(CS)/C(O)=P/C(O)Cl,0.0
O=C(CS)C(=O)PC(O)Cl,3.1 ± 0.7
O=C(CS)/C(O)=P\C(O)Cl,10.6 ± 0.7

isomer,energy
CC/C=C(\C)[C@H](Br)[Si@H](C)F,0.0
CC/C=C(\C)[C@H](F)[Si@@H](C)Br,21.8 ± 0.7
CC/C=C(\C)C(C)(F)[SiH2]Br,30.9 ± 0.7
CCC(F)/C(C)=C(\Br)[SiH2]C,50.7 ± 0.7
CC/C=C(\C)C(F)(Br)[SiH2]C,56.1 ± 0.7

isomer,energy
O=C(O)[C@H]1C=C[C@H](O)O1,0.0
O=C/C=C\COC(=O)O,0.5 ± 0.4
O=C/C=C\C(O)C(=O)O,4.7 ± 0.4
O=C(O)C1C=CCOO1,61.5 ± 0.4

isomer,energy
C/C=C/C=C=O,0.0
C/C=C\C=C=O,0.2 ± 0.3
CC1[C@H]2C(=O)[C@H]12,24.4 ± 0.3
C[C@H]1C2=C(O)[C@@H]21,61.0 ± 0.3
C[C@@H]1C2=C(O)[C@@H]21,62.0 ± 0.3

isomer,energy
C=C1OC(C)(C(=O)Br)NN1C,0.0
CC(C)(N/N=C1\CO1)C(=O)Br,22.4 ± 0.8
CC1=C(Br)OC2(CO2)N(C)N1,29.4 ± 0.8
C=C([O-])N(C)/[NH+]=C(/C)C(=O)Br,38.4 ± 2.1

isomer,energy
CC1CC(=N)CS1,0.0
C=C1CSC(C)N1,8.4 ± 0.5
C=CSCC(C)=N,18.1 ± 0.5
C=C(N)CCC=S,19.7 ± 0.5
C=CSCC(=C)N,20.8 ± 0.5

isomer,energy
CC[C@@H](C(C)=N)[C@H](O)CO,0.0
CC/N=C(\CC)C(O)CO,5.8 ± 0.7
CC/C(=C(\O)CO)C(C)N,9.4 ± 0.7
C=C[C@@](N)(CC)[C@H](O)CO,10.8 ± 0.7
CC[C@]1([C@H](O)CO)N[C@H]1C,19.5 ± 0.7

isomer,energy
C=CC(=C/N)/N=C(\CC)NC,0.0
C=C/C(=N/C(=C)NC)C(C)N,16.4 ± 0.8
C=C[C@H]1N(C(=C)NC)[C@@]1(C)N,27.1 ± 0.8